Isomers, calculated energies in kcal/mol (gas phase, no zero-point energy; best shapes found; machine-learned potential)

COC1=NN=C(C)C(=O)C1S  0
C=C1N=N[C@@H](OC)[C@H](S)C1=O  19 ± 1
C=C1N=NC(OC)C(S)=C1O  20 ± 1
C=C1N=[NH+][C@@H](OC)[C@H]([S-])C1=O  41 ± 2
C=C1N=[NH+]C(OC)C(S)=C1[O-]  44 ± 2

---

NC1(N)C=CCC1  0
C/C=C/CC(=N)N  0
C=CC(C)C(=N)N  2 ± 1
C=CCCC(=N)N  4 ± 1
C=CC1CC1(N)N  24 ± 1

---

C=N[C@@]1(C)C[C@H](C)S1  0
C=CCC/N=C(\C)S  4 ± 1
C=CCC(C)(S)N=C  7 ± 1
C=CCC(C)([S-])[NH+]=C  31 ± 1

---

C/N=C/CSC(=S)Cl  0
C=NC(CS)C(=S)Cl  8 ± 1
C=N[C@@H]1CS[C@@]1(S)Cl  10 ± 1